Calculated reactions, lowest barriers found (electronic energies, gas phase; reactants and products apart; closed-shell steps only; from a machine-learned potential, ±0.7 kcal/mol)

reaction, barrier, reaction energy (kcal/mol)
P[C@]12C[C@]1(Cl)C2.SCC12C=C1C2>>SCC1=C[C@@H](P[C@]23C[C@]2(Cl)C3)C1,7.2,-72.8
CNN(C)CN(C)CCl>>C=NCN(C)CCl.CN,68.4,-3.2
CNN(C)CN(C)CCl>>CN[NH+](C)[CH-]N(C)CCl,83.3,+54.9